Computed barriers and reaction energies (gas phase, no zero-point energy; reactants and products apart; from a machine-learned potential)

reactant: CC[CH2:1]C(=C=[CH:2][Cl:3])C[SiH3]
product: CC/[CH:1]=C(/C#[CH:2])C[SiH3].[ClH:3]
bonds: broken C1–H4, C2–Cl3; formed Cl3–H4
barrier: 48.0 ± 0.6 kcal/mol
reaction energy: +15.3 ± 0.6 kcal/mol

reactant: CCCC(=C=[CH:1][Cl:2])C[SiH3:3]
product: CCCC(=C=[CH2:1])C[SiH2:3][Cl:2]
bonds: broken C1–Cl2, Si3–H4; formed C1–H4, Cl2–Si3
barrier: 66.6 ± 2.1 kcal/mol
reaction energy: -39.6 ± 0.6 kcal/mol

reactant: CCC[C:1](=[C:2]=CCl)[CH2:3][SiH3]
product: CCC[C@H:1]1/[C:2](=C/Cl)[C@@H:3]1[SiH3]
bonds: broken C3–H4; formed C1–H4, C2–C3
barrier: 75.4 ± 2.1 kcal/mol
reaction energy: +2.9 ± 0.6 kcal/mol

reactant: CCCC(C[SiH3:3])=[C:1]=[CH:2]Cl
product: CCCC1=[CH:1][CH:2](Cl)[SiH2:3]C1
bonds: broken Si3–H4; formed C1–H4, C2–Si3
barrier: 94.1 ± 0.7 kcal/mol
reaction energy: -37.0 ± 0.6 kcal/mol


reactant: C=C[C@@:1]1([SH:2])[C@](F)(Cl)C(=O)[C:3]1=O
product: C=C[C:1](C(F)(Cl)C(=O)[CH:3]=O)=[S:2]
bonds: broken C1–C3, S2–H4; formed C3–H4
barrier: 49.3 ± 2.2 kcal/mol
reaction energy: -2.9 ± 0.8 kcal/mol

reactant: C=[CH:1][C@@:2]1(S)[C@](F)(Cl)C(=[O:4])[C:3]1=O
product: C=[C:1]=[C:2](S)C(F)(Cl)C(=[C:3]=O)[OH:4]
bonds: broken C1–H5, C2–C3; formed O4–H5
barrier: 54.4 ± 0.8 kcal/mol
reaction energy: +23.1 ± 0.8 kcal/mol

reactant: O=C1C(=O)[C@@](F)(Cl)[C@@]1([CH:2]=[CH2:1])[SH:3]
product: O=C1C(=O)[C@@](F)(Cl)[C@]12[C@H:2]([CH3:1])[S:3]2
bonds: broken S3–H4; formed C1–H4, C2–S3
barrier: 54.6 ± 0.8 kcal/mol
reaction energy: -6.5 ± 0.8 kcal/mol


reactant: COC[c:1]1cc[cH:2]s1.[CH2:3]=[PH:4]
product: COC[C@@:1]12C=C[C@@H:2](S1)[PH:4][CH2:3]2
bonds: formed C1–C3, C2–P4
barrier: 18.6 ± 0.7 kcal/mol
reaction energy: -18.6 ± 0.7 kcal/mol

reactant: CO[CH2:1]c1scc[cH:2]1.[CH2:3]=[PH:4]
product: CO/[CH:1]=C1\SC=C[CH:2]1[PH:4][CH3:3]
bonds: broken C1–H5; formed C2–P4, H5–C3
barrier: 21.9 ± 0.7 kcal/mol
reaction energy: -14.2 ± 0.7 kcal/mol

reactant: COC[c:1]1scc[cH:2]1.[CH2:3]=[PH:4]
product: COC[C@:1]12SC=C[C@H:2]1[CH2:3][PH:4]2
bonds: formed C1–P4, C2–C3
barrier: 34.7 ± 2.1 kcal/mol
reaction energy: -13.2 ± 0.7 kcal/mol


reactant: C/[CH:1]=N/C=[N:2]/C
product: C[CH:1]1N=C[N:2]1C
bonds: formed C1–N2
barrier: 34.5 ± 0.4 kcal/mol
reaction energy: +12.1 ± 0.4 kcal/mol

reactant: C/N=C/[N:2]=C/[CH3:1]
product: C/N=C/[NH:2]C=[CH2:1]
bonds: broken C1–H3; formed N2–H3
barrier: 68.3 ± 0.4 kcal/mol
reaction energy: -1.2 ± 0.4 kcal/mol


reactant: CC(C)(O)C(C=C=[CH2:1])=[S:2]
product: CC(C)(O)/C(=C/C#[CH:1])[SH:2]
bonds: broken C1–H3; formed S2–H3
barrier: 32.2 ± 0.6 kcal/mol
reaction energy: +2.8 ± 0.6 kcal/mol

reactant: C=[C:1]=[CH:2]C(=S)C(C)(C)[OH:3]
product: C=[CH:1][CH:2]1C(=S)C(C)(C)[O:3]1
bonds: broken O3–H4; formed C1–H4, C2–O3
barrier: 72.3 ± 0.6 kcal/mol
reaction energy: -2.0 ± 0.6 kcal/mol

reactant: C=C=CC(=S)[C:1](C)([CH3:2])[OH:3]
product: C=C=CC(=S)[C:1](C)=[CH2:2].[OH2:3]
bonds: broken C1–O3, C2–H4; formed O3–H4
barrier: 73.1 ± 0.6 kcal/mol
reaction energy: +15.4 ± 0.6 kcal/mol


reactant: Cl/[C:1](Br)=[C:2]1\CP1.Cln1o[nH]o[nH:4]c1=[O:3]
product: Cln1o[nH]o[n:4]c1[O:3][C@:1](Cl)(Br)[C@@H:2]1CP1
bonds: broken N4–H5; formed C1–O3, C2–H5
barrier: 27.0 ± 1.0 kcal/mol
reaction energy: -13.7 ± 1.0 kcal/mol

reactant: Cl/[C:1](Br)=[C:2]1\CP1.O=c1n(Cl)o[nH]o[nH:3]1
product: O=c1n(Cl)o[nH]o[n:3]1[C@@:2]1([C@@H:1](Cl)Br)CP1
bonds: broken N3–H4; formed C1–H4, C2–N3
barrier: 51.9 ± 1.0 kcal/mol
reaction energy: -29.0 ± 1.0 kcal/mol